Computed reactions, easiest found (electronic energies, gas phase; reactants and products apart; closed-shell steps only)

reactant: CCC(O)(P)CF
product: CCC(=P)CF.O
barrier: 2.17 ± 0.02 eV
reaction energy: +0.48 ± 0.02 eV

reactant: CCC(O)(P)CF
product: CCC(=O)CF.P
barrier: 2.47 ± 0.02 eV
reaction energy: +0.44 ± 0.02 eV

reactant: CCC(O)(P)CF
product: C=C(O)CC.FP
barrier: 2.77 ± 0.02 eV
reaction energy: -0.02 ± 0.02 eV

reactant: CCC(O)(P)CF
product: C/C=C(/O)CF.P
barrier: 2.79 ± 0.02 eV
reaction energy: +0.94 ± 0.02 eV

reactant: CCC(O)(P)CF
product: CCC1(O)CP1.F
barrier: 2.86 ± 0.02 eV
reaction energy: +0.31 ± 0.02 eV

reactant: CCC(O)(P)CF
product: CCCC(=O)P.F
barrier: 3.02 ± 0.02 eV
reaction energy: -0.06 ± 0.02 eV

reactant: CCC(O)(P)CF
product: C/C=C(/P)CF.O
barrier: 3.10 ± 0.02 eV
reaction energy: +0.53 ± 0.02 eV

reactant: CCC(O)(P)CF
product: C/C=C(\P)CF.O
barrier: 3.17 ± 0.02 eV
reaction energy: +0.46 ± 0.02 eV

reactant: CCC(O)(P)CF
product: CC.O=C(P)CF
barrier: 3.84 ± 0.02 eV
reaction energy: +0.55 ± 0.02 eV

reactant: CCC(O)(P)CF
product: CCC(=O)P.CF
barrier: 4.04 ± 0.02 eV
reaction energy: +0.52 ± 0.02 eV


reactant: B/N=C\Cl.C/C=N\C=N\O
product: BN[C@H](Cl)[C@@H](N=O)/N=C\C
barrier: 1.55 ± 0.03 eV
reaction energy: -0.50 ± 0.03 eV

reactant: B/N=C\Cl.C/C=N\C=N\O
product: BNC(Cl)O/N=C/N=C\C
barrier: 1.82 ± 0.03 eV
reaction energy: -1.11 ± 0.03 eV


reactant: Cn1cc(S)nc1N=O
product: Cn1cc([S-])[nH]c1=[N+]=O
barrier: 1.62 ± 0.03 eV
reaction energy: 0.00 ± 0.03 eV

reactant: Cn1cc(S)nc1N=O
product: CN1CC(=S)N=C1N=O
barrier: 2.88 ± 0.09 eV
reaction energy: +0.71 ± 0.09 eV


reactant: C=C/C=C(\CO)NO
product: C/C=C\C(=C\O)NO
barrier: 1.67 ± 0.02 eV
reaction energy: -0.03 ± 0.02 eV

reactant: C=C/C=C(\CO)NO
product: OCC1(NO)C=CC1
barrier: 1.87 ± 0.02 eV
reaction energy: +0.51 ± 0.02 eV

reactant: C=C/C=C(\CO)NO
product: C/C=C\C1(NO)CO1
barrier: 2.11 ± 0.02 eV
reaction energy: +0.56 ± 0.02 eV

reactant: C=C/C=C(\CO)NO
product: C=CC/C(CO)=N/O
barrier: 2.46 ± 0.02 eV
reaction energy: -0.39 ± 0.02 eV

reactant: C=C/C=C(\CO)NO
product: C=C(/C=C\CO)NO
barrier: 3.15 ± 0.02 eV
reaction energy: +0.13 ± 0.02 eV

reactant: C=C/C=C(\CO)NO
product: ON[C@H]1C=CC[C@H]1O
barrier: 3.31 ± 0.03 eV
reaction energy: -0.60 ± 0.02 eV


reactant: C=C1CNC[C@H](Cl)[C@@H]1C
product: C=C1CNC=CC1C.Cl
barrier: 2.49 ± 0.03 eV
reaction energy: +0.71 ± 0.03 eV

reactant: C=C1CNC[C@H](Cl)[C@@H]1C
product: C=C1C[NH2+]C[C-](Cl)C1C
barrier: 3.15 ± 0.03 eV
reaction energy: +2.99 ± 0.03 eV

reactant: C=C1CNC[C@H](Cl)[C@@H]1C
product: C=C(C)[C@@H](C)[C@@H](Cl)C=N
barrier: 3.22 ± 0.03 eV
reaction energy: +0.49 ± 0.03 eV


reactant: N#CCC([O-])/C=C/C(F)(F)F
product: N#CCC(C=O)[CH-]C(F)(F)F
barrier: 0.85 ± 0.03 eV
reaction energy: +0.03 ± 0.03 eV


reactant: C=C/C=C1/C=CC=[S+]1
product: C=C=CC1C=CC=[S+]1
barrier: 2.88 ± 0.03 eV
reaction energy: +1.39 ± 0.02 eV

reactant: C=C/C=C1/C=CC=[S+]1
product: C=Cc1cccc[s+]1
barrier: 3.81 ± 0.03 eV
reaction energy: -0.37 ± 0.02 eV


reactant: C=C(S)/C=N/C(C)N
product: CC(N)N1C=C(S)C1
barrier: 2.32 ± 0.02 eV
reaction energy: +1.00 ± 0.02 eV

reactant: C=C(S)/C=N/C(C)N
product: CC(=S)/C=N/C(C)N
barrier: 2.76 ± 0.02 eV
reaction energy: -0.08 ± 0.02 eV


reactant: CP1CC(O)(CN)SCN1
product: CP(CC(=O)CN)[NH2+]C[S-]
barrier: 1.21 ± 0.03 eV
reaction energy: +1.13 ± 0.03 eV

reactant: CP1CC(O)(CN)SCN1
product: CP(CC(=O)CN)NCS
barrier: 1.98 ± 0.03 eV
reaction energy: +0.19 ± 0.03 eV

reactant: CP1CC(O)(CN)SCN1
product: CP1C=C(CN)SCN1.O
barrier: 2.97 ± 0.03 eV
reaction energy: +0.43 ± 0.03 eV

reactant: CP1CC(O)(CN)SCN1
product: C=N.C=PC.NCC(O)=S
barrier: 3.32 ± 0.03 eV
reaction energy: +2.61 ± 0.03 eV

reactant: CP1CC(O)(CN)SCN1
product: C/P=N\CSC(C)(O)CN
barrier: 3.80 ± 0.03 eV
reaction energy: +0.88 ± 0.03 eV


reactant: CC(=O)[C@]12CC[C@@]1(O)N2
product: C/C(O)=C1/CCC(=O)N1
barrier: 1.57 ± 0.03 eV
reaction energy: -1.88 ± 0.03 eV

reactant: CC(=O)[C@]12CC[C@@]1(O)N2
product: CC(=O)C1(N)CCC1=O
barrier: 1.87 ± 0.03 eV
reaction energy: -0.91 ± 0.03 eV

reactant: CC(=O)[C@]12CC[C@@]1(O)N2
product: CC(=O)C1CCC(O)=N1
barrier: 2.58 ± 0.03 eV
reaction energy: -1.82 ± 0.03 eV

reactant: CC(=O)[C@]12CC[C@@]1(O)N2
product: CCC1(C(C)=O)NC1=O
barrier: 3.41 ± 0.03 eV
reaction energy: -0.48 ± 0.03 eV


reactant: C[BH2-][NH+]=C=NCCC(C)=O
product: CBN/C=N/CCC(C)=O
barrier: 0.69 ± 0.03 eV
reaction energy: -1.99 ± 0.03 eV


reactant: C=NC(Cl)SC#N
product: S=C=NC/N=C/Cl
barrier: 0.98 ± 0.02 eV
reaction energy: -0.45 ± 0.02 eV

reactant: C=NC(Cl)SC#N
product: Cl/C=N/CC1=NS1
barrier: 2.22 ± 0.02 eV
reaction energy: +1.23 ± 0.02 eV

reactant: C=NC(Cl)SC#N
product: C=NC(C#N)SCl
barrier: 2.25 ± 0.02 eV
reaction energy: +0.08 ± 0.02 eV

reactant: C=NC(Cl)SC#N
product: ClC1=NCN=CS1
barrier: 2.33 ± 0.02 eV
reaction energy: -0.57 ± 0.02 eV